Loss of chloride: 5 computed examples (electronic energies, gas phase; relative to separate molecules; products in contact; closed-shell steps only; from a machine-learned potential, ±3 kJ/mol)

(reaction energy; kJ/mol)
CN/C(N)=C/Cl.NNC(O)(Cl)Cl | CN/C([NH3+])=C/Cl.NNC(=O)Cl.[Cl-] | -129
CN(C)C.N#C/C=C/Cl | C#CC#N.C[NH+](C)C.[Cl-] | 33
COCCOC(C)SCNCl | COCCOC(C)[S+]1CN1.[Cl-] | 131
ClC1CNCCN1 | C1C[NH+]2CC2N1.[Cl-] | 168
NC1=C(Cl)CCC1N | NC1CC=CC1=[NH2+].[Cl-] | 28